Calculated reactions (gas phase, electronic energies; reactants and products apart; closed-shell steps only; from a machine-learned potential)

C[CH:3](C=[O:4])[CH2:2]C(F)=[CH2:1] → C/[CH:3]=C\[O:4][CH2:1]C(F)=[CH2:2] ([3,3] sigmatropic shift): broken C2–C3; formed C1–O4; barrier 54.5 ± 0.6 kcal/mol   energy change 20.4 ± 0.6 kcal/mol

CC([CH2:2]C(F)=[CH2:1])[CH:3]=[O:4] → C[C@@H]1[CH:2]=C(F)[CH2:1][C@@H:3]1[OH:4] (rearrangement): broken C2–H5; formed C1–C3, O4–H5; barrier 60.1 ± 0.6 kcal/mol   energy change -5.0 ± 0.6 kcal/mol

C[CH:3](C=[O:4])C[C:2](F)=[CH2:1] → C[C:3]1=C[O:4][C:2](F)([CH3:1])C1 (rearrangement): broken C3–H5; formed C1–H5, C2–O4; barrier 66.2 ± 0.6 kcal/mol   energy change -13.5 ± 0.6 kcal/mol

CC([CH2:2]C(F)=[CH2:1])[CH:3]=[O:4] → C[C@H]1[CH:2]=C(F)[CH2:1][C@@H:3]1[OH:4] (rearrangement): broken C2–H5; formed C1–C3, O4–H5; barrier 73.7 ± 0.8 kcal/mol   energy change -5.6 ± 0.6 kcal/mol

CC(CC(F)=[CH2:1])[CH:2]=[O:3] → C[C@H]1CC(F)=[CH:1][C@H:2]1[OH:3] (rearrangement): broken C1–H4; formed C1–C2, O3–H4; barrier 76.6 ± 0.6 kcal/mol   energy change -6.1 ± 0.6 kcal/mol

C[CH:3](C=[O:4])C[C:2](F)=[CH2:1] → C[C:3]1=C[O:4][CH2:1][CH:2](F)C1 (rearrangement): broken C3–H5; formed C1–O4, C2–H5; barrier 85.0 ± 2.1 kcal/mol   energy change -4.3 ± 0.6 kcal/mol


B1C=C2C[C:1]2=C1.S=C1[CH:2]2[NH2+][BH-:3]12 → S=C1[C@H:2]([C@:1]23C=[BH-]C=C2C3)[NH2+][BH:3]1 (two become one): broken C2–B3; formed C1–C2; barrier 1.8 ± 0.8 kcal/mol   energy change -27.6 ± 2.1 kcal/mol


Cc1ccc(C[O+:1]([CH3:2])[BH2-:3]C)cc1 → Cc1ccc(C[O:1][BH:3]C)cc1.[CH4:2] (loss of methane): broken O1–C2, B3–H4; formed C2–H4; barrier 62.7 ± 0.9 kcal/mol   energy change -40.3 ± 0.8 kcal/mol


N#C[C:1]#CN(F)C1=[C:2]2C[CH:3]12 → N#C[C:1]1=[C:2]2C[CH:3]=C2N(F)[C]1 ([1,5] shift of a group): broken C2–C3; formed C1–C2; barrier 21.4 ± 0.8 kcal/mol   energy change -38.3 ± 0.7 kcal/mol

N#CC#C[N:1]([F:2])[C:3]1=[C:4]2CC12 → N#CC#C[N+:1]1=[C:3]([F:2])C2C[C-:4]21 (rearrangement): broken N1–F2, C3–C4; formed N1–C4, F2–C3; barrier 28.6 ± 2.1 kcal/mol   energy change -45.7 ± 0.7 kcal/mol

N#CC#C[N:1](C1=C2C[CH:3]21)[F:2] → N#CC#C[N:1]=C1C2=[C:3]1C2.[FH:2] (loss of hydrogen fluoride): broken N1–F2, C3–H4; formed F2–H4; barrier 31.0 ± 2.2 kcal/mol   energy change -32.0 ± 0.7 kcal/mol

N#CC#CN(F)C1=C2[CH2:1][CH:2]12 → N#CC#CN(F)C1=[CH:2]C1=[CH2:1] (ring opening): broken C1–C2; barrier 36.5 ± 0.7 kcal/mol   energy change -19.1 ± 0.7 kcal/mol

N#C[C:1]#[C:2]N(F)[C:3]1=C2C1[CH2:4]2 → N#C/[CH:1]=[C:2]1\N(F)[C@@:3]12C1=[CH:4][C@H]12 (rearrangement): broken C4–H5; formed C1–H5, C2–C3; barrier 56.0 ± 0.8 kcal/mol   energy change 1.3 ± 0.7 kcal/mol


C=C1[C@@H]2CN[C@H:1]12.C[C:2](C)=NC=[NH:3] → C=C1[C@@H]2CN[C@:1]12[C:2](C)(C)/N=C\[NH2:3] (addition): broken C1–H4; formed C1–C2, H4–N3; barrier 34.9 ± 0.8 kcal/mol   energy change -26.6 ± 0.8 kcal/mol

C1N[C@H]2[C@@H]1[C:2]2=[CH2:1].C[C:3](C)=[N:4]C=N → C[C:3]1(C)[C@:2]2([C@@H]3CN[C@@H]32)[CH2:1][N:4]1C=N ([2+2] cycloaddition): formed C1–N4, C2–C3; barrier 46.2 ± 2.2 kcal/mol   energy change -24.7 ± 0.8 kcal/mol


CC[CH:1]([CH3:2])/[C:3](C)=C\C=N → C/[CH:3]=C/C=N.CC[CH:1]=[CH2:2] (fragmentation): broken C1–C3, C2–H4; formed C3–H4; barrier 78.9 ± 2.1 kcal/mol   energy change 21.3 ± 0.6 kcal/mol


CCC(=[O:1])[C@@H:2](C)[C@@H:3](C)[CH2:4]Br → C/[CH:3]=[CH:4]/Br.CC/C([OH:1])=[CH:2]\C (fragmentation): broken C2–C3, C4–H5; formed O1–H5; barrier 61.6 ± 0.7 kcal/mol   energy change 37.1 ± 0.7 kcal/mol

C[C@H](C([CH2:1]C)=[O:2])[C@@H](C)CBr → C[C@H](/C(=[CH:1]\C)[OH:2])[C@@H](C)CBr ([1,3] hydrogen shift): broken C1–H3; formed O2–H3; barrier 69.9 ± 0.7 kcal/mol   energy change 12.7 ± 0.7 kcal/mol

CCC(=[O:1])[C@@H:2](C)[C@@H](C)CBr → CC/C([OH:1])=[C:2](\C)C(C)CBr ([1,3] hydrogen shift): broken C2–H3; formed O1–H3; barrier 71.9 ± 0.7 kcal/mol   energy change 11.6 ± 0.7 kcal/mol

CCC(=O)[C@@H:1](C)[C@@H:2](C)[CH2:3][Br:4] → CCC(=O)[C@@H:1](C)[CH2:3][C@@H:2](C)[Br:4] (rearrangement): broken C1–C2, C3–Br4; formed C1–C3, C2–Br4; barrier 74.3 ± 0.7 kcal/mol   energy change -2.0 ± 0.7 kcal/mol

CC[C:1]([C@@H](C)[C@H](CBr)[CH3:3])=[O:2] → CC[C@@:1]1([OH:2])[C@@H](C)[C@H](CBr)[CH2:3]1 (rearrangement): broken C3–H4; formed C1–C3, O2–H4; barrier 89.1 ± 0.7 kcal/mol   energy change 14.4 ± 0.7 kcal/mol


C[C@H:1]1[O:2][C@@H:3]1C(F)=[C:4]=O → C[C:1](=[O:2])/[CH:3]=C(/F)[CH:4]=O (rearrangement): broken C1–H5, O2–C3; formed C4–H5; barrier 31.8 ± 0.6 kcal/mol   energy change -37.8 ± 0.6 kcal/mol

C[C@H:1]1O[C@@H:2]1C(F)=[C:3]=O → C[CH:1]1O[CH:2]=C(F)[C:3]1=O ([1,3] shift of a group): broken C1–C2; formed C1–C3; barrier 43.4 ± 0.6 kcal/mol   energy change -40.4 ± 0.6 kcal/mol

C[C@H:1]1[O:2][C@@H:3]1[C:4](F)=C=O → C[CH:1]([CH:3]=[O:2])[C:4](F)=C=O (rearrangement): broken C1–O2, C3–C4; formed C1–C4; barrier 60.2 ± 0.6 kcal/mol   energy change -18.6 ± 0.6 kcal/mol

O=C=C(F)[C@@H]1[C@@H:2]([CH3:1])[O:3]1 → O=C=C(F)C([CH:2]=[CH2:1])[OH:3] (rearrangement): broken C1–H4, C2–O3; formed O3–H4; barrier 62.8 ± 0.6 kcal/mol   energy change -6.4 ± 0.6 kcal/mol

C[C@H:1]1[O:2][C@@H:3]1C(F)=C=O → C[CH2:1][C:3](C(F)=C=O)=[O:2] (rearrangement): broken C1–O2, C3–H4; formed C1–H4; barrier 65.7 ± 2.1 kcal/mol   energy change -29.5 ± 0.6 kcal/mol


C=C(C)CN(C[SiH3])C[S:1][CH2:2][OH:3] → C=C(C)CN(C[SiH3])C[SH:1].[CH2:2]=[O:3] (loss of formaldehyde): broken S1–C2, O3–H4; formed S1–H4; barrier 58.5 ± 0.8 kcal/mol   energy change 19.8 ± 0.8 kcal/mol

C=C(C)C[N:1](CSCO)[CH2:2][SiH3:3] → C=C(C)C[N:1](CSCO)[SiH2:3][CH3:2] (rearrangement): broken N1–C2, Si3–H4; formed N1–Si3, C2–H4; barrier 75.0 ± 0.8 kcal/mol   energy change -29.5 ± 0.8 kcal/mol


C/C=C\CC[CH:1]([NH2:2])[NH2:3] → C/C=C\CC[CH:1]=[NH:2].[NH3:3] (loss of ammonia): broken C1–N3, N2–H4; formed N3–H4; barrier 61.4 ± 0.6 kcal/mol   energy change 12.4 ± 0.6 kcal/mol


CC1(S)[BH:1]OCCC[O:2]1 → CC1(S)[BH-:1]2OCCC[O+:2]12 (ring closure (ring of 3)): formed B1–O2; barrier 16.7 ± 0.6 kcal/mol   energy change 14.0 ± 0.6 kcal/mol

C[C:1]1([SH:2])BOCCC[O:3]1 → C[C:1](BOCCC[OH:3])=[S:2] (rearrangement): broken C1–O3, S2–H4; formed O3–H4; barrier 38.0 ± 0.6 kcal/mol   energy change 5.6 ± 0.7 kcal/mol

S[C:2]1([CH3:1])OCCCO[BH:3]1 → S[C:2](OCCCO[BH2:3])=[CH2:1] (rearrangement): broken C1–H4, C2–B3; formed B3–H4; barrier 51.0 ± 0.6 kcal/mol   energy change 24.5 ± 0.6 kcal/mol

S[C:2]1([CH3:1])BOCCC[O:3]1 → S[C:2](BOCCC[OH:3])=[CH2:1] (rearrangement): broken C1–H4, C2–O3; formed O3–H4; barrier 70.2 ± 0.6 kcal/mol   energy change 4.1 ± 0.6 kcal/mol

CC1(S)B[O:1][CH2:2][CH2:3]CO1 → CC(S)(B[OH:1])OC[CH:3]=[CH2:2] (rearrangement): broken O1–C2, C3–H4; formed O1–H4; barrier 75.2 ± 0.6 kcal/mol   energy change 7.3 ± 0.6 kcal/mol


C/[CH:1]=C(\CO)[CH:2](C)[O:3][NH2:4] → C[CH2:1]/C(CO)=[CH:2]/C.[O:3]=[NH:4] (fragmentation): broken C2–O3, N4–H5; formed C1–H5; barrier 43.6 ± 0.7 kcal/mol   energy change 27.5 ± 0.6 kcal/mol

C/C=C(\CO)[CH:1](C)[O:2][NH2:3] → C/C=C(\CO)[C:1](C)=[O:2].[NH3:3] (loss of ammonia): broken C1–H4, O2–N3; formed N3–H4; barrier 80.5 ± 0.6 kcal/mol   energy change -40.3 ± 0.6 kcal/mol

C/C=[C:1](/C(C)ON)[CH2:2][OH:3] → C/C=[CH:1]/C(C)ON.[CH2:2]=[O:3] (loss of formaldehyde): broken C1–C2, O3–H4; formed C1–H4; barrier 88.9 ± 0.6 kcal/mol   energy change 20.3 ± 0.6 kcal/mol